Computed reactions and their energies (electronic energies, gas phase; reactants and products apart; closed-shell steps only)

CC1NN(CN=O)C(=N)C1=O

| product | reaction energy (kJ/mol) |
|---|---|
| CC1NN(/C=N/O)C(=N)C1=O | -72 ± 3 |
| C/C=N/N(CN=O)C(=N)C=O | 58 ± 3 |
| C=CC(=O)C(=N)N(N)CN=O | 64 ± 3 |
| C[C@@H]1C(=O)[C@@]2(N)N(CN=O)N12 | 137 ± 3 |

* * *

C=COC(=C)C(C)(C)OCC

| product | reaction energy (kJ/mol) |
|---|---|
| C#CC(C)(C)OCC.CC=O | 89 ± 2 |
| C=C.C=COC(=C)C(C)(C)O | 68 ± 2 |
| C=CCCOC(C)(C)C(=C)O | -27 ± 2 |

* * *

O=C(CCF)SCc1ccncc1

| product | reaction energy (kJ/mol) |
|---|---|
| C=C1C=CN=CC1OC(=S)CCF | 188 ± 4 |
| FC/C=C1\OC2(C=CN=CC2)CS1 | 158 ± 4 |
| FC/C=C1\O[C@@H]2C=NC=C[C@H]2CS1 | 184 ± 4 |

* * *

CO/C(F)=C/SN=N

| product | reaction energy (kJ/mol) |
|---|---|
| COC(F)C=S.N#N | -233 ± 2 |
| COC(F)[C]SN=N | 184 ± 2 |
| CC(SN=N)C(=O)F | -138 ± 2 |
| CF.N=NSC=C=O | 40 ± 2 |

* * *

CC#Cc1ccc[nH]1.[SiH4]

| product | reaction energy (kJ/mol) |
|---|---|
| CC=C=C1NC=CC1[SiH3] | -12 ± 3 |
| CC#CC1([SiH3])C=CCN1 | 23 ± 3 |
| CC([SiH3])=C=C1CC=CN1 | -16 ± 3 |
| C/C=C(/[SiH3])c1ccc[nH]1 | -168 ± 3 |

* * *

C=CC(=C)C.CS(=O)c1ccc[nH]1

| product | reaction energy (kJ/mol) |
|---|---|
| C=CC1(C)CC2C=CC1(S(C)=O)N2 | 7 ± 4 |